Lowest calculated barriers found (gas phase, no zero-point energy; reactants and products apart; closed-shell steps only; from a machine-learned potential)

# C#CNCN=S.OC1(O)OO1
→ C#CNCN=S=O.O=C(O)O: Ea = -0.5 ± 2.1 kcal/mol, ΔE = -107.1 ± 2.1 kcal/mol
→ C=C(NCN=S)OC1(O)OO1: Ea = 21.0 ± 2.1 kcal/mol, ΔE = -30.3 ± 2.1 kcal/mol


# C=C1CC=CC1C(C)C
→ C=C1C=CCC1.C=CC: Ea = 59.5 ± 0.4 kcal/mol, ΔE = 21.6 ± 0.4 kcal/mol
→ CC(C)[C@]12C=CC[C@H]1C2: Ea = 66.3 ± 2.0 kcal/mol, ΔE = 4.9 ± 0.4 kcal/mol
→ C=C/C=C(\C=C)C(C)C: Ea = 99.0 ± 0.4 kcal/mol, ΔE = 12.6 ± 0.4 kcal/mol


# CC1(c2cccs2)OCCO1
→ C/C(OCC=O)=C1/CC=CS1: Ea = 65.8 ± 0.8 kcal/mol, ΔE = 26.9 ± 0.8 kcal/mol
→ CC(=O)c1cccs1.CC=O: Ea = 82.0 ± 0.8 kcal/mol, ΔE = 2.5 ± 0.8 kcal/mol
→ CCOC(=O)Cc1cccs1: Ea = 102.0 ± 2.1 kcal/mol, ΔE = -16.6 ± 0.8 kcal/mol
→ CC1(O)OCCc2ccsc21: Ea = 106.1 ± 0.8 kcal/mol, ΔE = -13.5 ± 0.8 kcal/mol
→ C=C=CC(=S)C1(C)OCCO1: Ea = 108.0 ± 0.8 kcal/mol, ΔE = 48.6 ± 0.8 kcal/mol


# CC(=O)NC1(C)OCCO1
→ C=C1OCCO1.CC(N)=O: Ea = 47.5 ± 0.7 kcal/mol, ΔE = 21.9 ± 0.7 kcal/mol
→ C=C1OCCO1.CC(=N)O: Ea = 48.0 ± 0.7 kcal/mol, ΔE = 32.5 ± 0.7 kcal/mol
→ CC(=O)/N=C(\C)OCCO: Ea = 49.3 ± 0.7 kcal/mol, ΔE = 7.5 ± 0.7 kcal/mol
→ CC(=N)OC1(C)OCCO1: Ea = 49.6 ± 0.7 kcal/mol, ΔE = 12.4 ± 0.7 kcal/mol
→ C=C(NC(C)=O)OCCO: Ea = 60.4 ± 0.7 kcal/mol, ΔE = 14.9 ± 0.7 kcal/mol
→ C.CC1(N=C=O)OCCO1: Ea = 84.8 ± 0.7 kcal/mol, ΔE = 13.1 ± 0.7 kcal/mol
→ CC(=O)NC(C)=O.CC=O: Ea = 84.9 ± 0.7 kcal/mol, ΔE = -2.9 ± 0.7 kcal/mol
→ C.CC(=O)N=C1OCCO1: Ea = 93.9 ± 0.7 kcal/mol, ΔE = 16.7 ± 0.7 kcal/mol


# CC(=O)OC1(C)OCCO1
→ C=C1OCCO1.CC(=O)O: Ea = 30.1 ± 0.5 kcal/mol, ΔE = 21.2 ± 0.4 kcal/mol
→ CC(=O)OCCOC(C)=O: Ea = 46.5 ± 0.4 kcal/mol, ΔE = -12.1 ± 0.4 kcal/mol
→ C=C(O)OC1(C)OCCO1: Ea = 73.9 ± 0.4 kcal/mol, ΔE = 23.9 ± 0.4 kcal/mol
→ CC(=O)OC(C)=O.CC=O: Ea = 83.8 ± 0.5 kcal/mol, ΔE = 5.4 ± 0.4 kcal/mol


# CC(=O)C1(C)OCCO1
→ C/C(O)=C(\C)OCC=O: Ea = 65.4 ± 0.5 kcal/mol, ΔE = 17.5 ± 0.4 kcal/mol
→ C=C(O)C1(C)OCCO1: Ea = 70.5 ± 0.4 kcal/mol, ΔE = 8.6 ± 0.4 kcal/mol
→ C=C(OCCO)C(C)=O: Ea = 74.4 ± 0.4 kcal/mol, ΔE = 13.3 ± 0.4 kcal/mol
→ CC(=O)C(C)=O.CC=O: Ea = 78.8 ± 0.4 kcal/mol, ΔE = 5.9 ± 0.4 kcal/mol
→ CC1(CC=O)OCCO1: Ea = 84.8 ± 0.4 kcal/mol, ΔE = 4.1 ± 0.4 kcal/mol
→ C[C@]12OC[C@H](O1)[C@]2(C)O: Ea = 118.1 ± 0.4 kcal/mol, ΔE = 18.5 ± 0.4 kcal/mol


# CC1(C#N)OCCO1
→ C#N.C=C1OCCO1: Ea = 48.7 ± 0.6 kcal/mol, ΔE = 24.6 ± 0.6 kcal/mol
→ C=C(C#N)OCCO: Ea = 70.3 ± 0.6 kcal/mol, ΔE = 13.2 ± 0.6 kcal/mol
→ CC(=C=N)OCC=O: Ea = 78.8 ± 0.6 kcal/mol, ΔE = 35.3 ± 0.6 kcal/mol
→ C1CO1.CC(=O)C#N: Ea = 80.3 ± 0.6 kcal/mol, ΔE = 35.3 ± 0.6 kcal/mol
→ CC(=O)C#N.CC=O: Ea = 81.2 ± 0.6 kcal/mol, ΔE = 9.0 ± 0.6 kcal/mol
→ C[C@]12[C]N[C@H](CO1)O2: Ea = 83.8 ± 0.6 kcal/mol, ΔE = 39.8 ± 0.6 kcal/mol


# CC1OCCO1
→ C=COCCO: Ea = 67.2 ± 0.2 kcal/mol, ΔE = 15.6 ± 0.2 kcal/mol
→ C1CO1.CC=O: Ea = 81.7 ± 0.3 kcal/mol, ΔE = 34.4 ± 0.2 kcal/mol
→ C=COC(C)O: Ea = 83.4 ± 0.2 kcal/mol, ΔE = 5.0 ± 0.2 kcal/mol
→ CCCOC=O: Ea = 94.6 ± 2.0 kcal/mol, ΔE = -15.3 ± 0.2 kcal/mol


# C=C(C)C1(C)OCCO1
→ CC(C)=C(C)OCC=O: Ea = 56.1 ± 0.4 kcal/mol, ΔE = 7.8 ± 0.4 kcal/mol
→ C=C(C)C(=C)OCCO: Ea = 62.4 ± 0.4 kcal/mol, ΔE = 11.0 ± 0.4 kcal/mol
→ C=C(C)C(C)OCC=O: Ea = 83.0 ± 2.0 kcal/mol, ΔE = 8.1 ± 0.4 kcal/mol
→ C=COC(C)(O)C(=C)C: Ea = 83.4 ± 0.4 kcal/mol, ΔE = 7.7 ± 0.4 kcal/mol
→ CC(=O)C1(C)CCCO1: Ea = 85.5 ± 0.5 kcal/mol, ΔE = -17.8 ± 0.4 kcal/mol
→ C=C1OCCO1.C=CC: Ea = 99.1 ± 0.4 kcal/mol, ΔE = 25.7 ± 0.4 kcal/mol
→ C#CC.CC1OCCO1: Ea = 110.1 ± 2.0 kcal/mol, ΔE = 38.8 ± 0.4 kcal/mol


# CC1(C(N)=O)OCCO1
→ CC1(C(=N)O)OCCO1: Ea = 47.5 ± 0.6 kcal/mol, ΔE = 11.6 ± 0.6 kcal/mol
→ C=C(OCCO)C(N)=O: Ea = 70.0 ± 0.6 kcal/mol, ΔE = 13.6 ± 0.6 kcal/mol
→ C/C(OCC=O)=C(\N)O: Ea = 78.0 ± 0.6 kcal/mol, ΔE = 31.1 ± 0.6 kcal/mol
→ NC1(O)CC12OCCO2: Ea = 78.7 ± 0.6 kcal/mol, ΔE = 45.2 ± 0.6 kcal/mol
→ CC(=O)C(N)=O.CC=O: Ea = 82.7 ± 0.7 kcal/mol, ΔE = 4.4 ± 0.6 kcal/mol
→ CC1(O)OCCNC1=O: Ea = 83.7 ± 0.6 kcal/mol, ΔE = -5.2 ± 0.6 kcal/mol
→ CC(OCC=O)C(N)=O: Ea = 86.0 ± 2.1 kcal/mol, ΔE = 6.6 ± 0.6 kcal/mol


# CC1(c2ccco2)OCCO1
→ C=C(OCCO)c1ccco1: Ea = 65.6 ± 0.4 kcal/mol, ΔE = 10.8 ± 0.4 kcal/mol
→ CC(OCC=O)c1ccco1: Ea = 80.0 ± 2.1 kcal/mol, ΔE = 8.1 ± 0.4 kcal/mol
→ C[C@]12OC[C@H](O1)[C@]21C=CCO1: Ea = 84.4 ± 0.4 kcal/mol, ΔE = 25.3 ± 0.4 kcal/mol
→ C=C1OCCO1.c1ccoc1: Ea = 86.5 ± 0.5 kcal/mol, ΔE = 25.3 ± 0.4 kcal/mol
→ C/C(OCC=O)=C1\CC=CO1: Ea = 91.0 ± 0.4 kcal/mol, ΔE = 24.6 ± 0.5 kcal/mol
→ CC1(C=C=CC=O)OCCO1: Ea = 91.0 ± 0.5 kcal/mol, ΔE = 28.9 ± 0.5 kcal/mol


# CC1(c2ccncc2)OCCO1
→ C=C(OCCO)c1ccncc1: Ea = 67.5 ± 0.8 kcal/mol, ΔE = 16.9 ± 0.8 kcal/mol
→ CC(=O)c1ccncc1.CC=O: Ea = 82.0 ± 0.8 kcal/mol, ΔE = 5.6 ± 0.8 kcal/mol
→ C=C1OCCO1.c1ccncc1: Ea = 92.3 ± 0.8 kcal/mol, ΔE = 25.7 ± 0.8 kcal/mol
→ CC(=O)[C@]12C=CN=C[C@H]1CCO2: Ea = 93.8 ± 0.8 kcal/mol, ΔE = 16.4 ± 0.8 kcal/mol